Ring closure (ring of 4), calculated barrier and reaction energy (gas phase, electronic energies; closed-shell steps only; ±0.6 kcal/mol)

(barrier, reaction energy; kcal/mol)
C=C(CNC)/N=C/SCC | CCSC1CC(CNC)=N1 | 38.6 | +8.6
C=C(OC)/C(O)=C(\C)NC | CNC1(C)CC(OC)=C1O | 39.3 | +9.5
C/C=C(P)/C(Br)=C\S | C[C@@H]1C(P)=C(Br)[C@@H]1S | 40.4 | +3.2
C/C=C(F)/C(Cl)=N\Cl | CC1C(F)=C(Cl)N1Cl | 52.5 | +16.8
C=Cc1ccc(CCO)cc1 | OCCC1=CC2CC=C2C=C1 | 61.1 | +44.2
O=[N+]([O-])c1ccc(CCl)cc1 | [O-][N+]1=C2C=CC(CCl)=CC2O1 | 65.2 | +55.4